Lowest calculated barriers found (gas phase, no zero-point energy; products apart; closed-shell steps only; from a machine-learned potential)

reaction, barrier, reaction energy (kcal/mol)
C#CCC(Br)CCC=C>>Br.C#CC/C=C/CC=C  54.9 ± 0.6  22.0 ± 0.7
C#CCC(Br)CCC=C>>C=C=C.C=CC/C=C/Br  62.9 ± 0.6  27.1 ± 0.6
C#CCC(Br)CCC=C>>C=C1CC=CCC(Br)C1  81.0 ± 2.1  -31.3 ± 0.6
C#CCC(Br)CCC=C>>C#C[C@H]1[C@H](Br)CC[C@@H]1C  82.5 ± 0.8  -17.5 ± 0.6
C=C(C)CCBr>>Br.C=CC(=C)C  55.3 ± 0.5  17.2 ± 0.5
C=C(C)CCBr>>CC1(CBr)CC1  65.0 ± 0.5  5.2 ± 0.4
C=C(C)CCBr>>C=C(C)C(C)Br  66.0 ± 0.4  -2.3 ± 0.4
C=C(C)CCBr>>C[C@@H]1C[C@@H]1CBr  74.1 ± 2.0  7.1 ± 0.4
C=C(C)CCBr>>CC(C)=CCBr  79.5 ± 0.4  -1.7 ± 0.4
C=C(C)CCBr>>C.C#CCCBr  118.4 ± 0.4  34.3 ± 0.4
CC#CCC(Br)C(=O)O>>C/C=C1\CC(Br)C(=O)O1  61.1 ± 0.7  -18.4 ± 0.6
CC#CCC(Br)C(=O)O>>C=C=C(C)O/C(O)=C/Br  62.0 ± 0.6  38.9 ± 0.6
CC#CCC(Br)C(=O)O>>CC#C/C=C\C(O)(O)Br  73.7 ± 0.7  19.8 ± 0.6
CC#CCC(Br)C(=O)O>>CC#CCCBr.O=C=O  75.5 ± 0.6  -7.8 ± 0.6
CC#CCC(Br)C(=O)O>>CC#CCC(Br)=C(O)O  76.2 ± 0.6  23.3 ± 0.6
CC#CCC(Br)C(=O)O>>CC1=CCC(Br)C(=O)O1  79.7 ± 0.7  -19.6 ± 0.6